[4+2] cycloaddition: 10 computed examples (gas phase, electronic energies; relative to separate molecules; closed-shell steps only)

barrier, reaction energy in kcal/mol
C=P.N#CC1=CC(=O)OC1=O → N#CC12C=C(OPC1)OC2=O: 37.7 ± 0.8, 18.6 ± 0.8
O=C1C=C(S)C(=O)O1.c1cc[nH]c1 → O=C1OC2=C[C@@]1(S)[C@@H]1NC=C[C@@H]1O2: 71.3 ± 0.9, 70.2 ± 0.9
CC(=O)CC1=CC(=O)OC1=O.Nc1ccccc1 → CC(=O)C[C@@]12C(=O)OC(=O)[C@@H]1[C@H]1C=C[C@@H]2C(N)=C1: 25.9 ± 1.3, -3.4 ± 1.3
C1=CCC=C1.O=C1C=C(CO)C(=O)O1 → O=C1OC2=C(CO)[C@@H]1[C@H]1CC=C[C@H]1O2: 54.0 ± 0.6, 48.5 ± 0.6
C=CO.O=C1C=C(CO)C(=O)O1 → O=C1OC2=C(CO)[C@@H]1C[C@H](O)O2: 55.8 ± 0.5, 43.4 ± 0.5
C=CC(=C)OC.O=C1C=CC(=O)O1 → COC1=CCOC2(C=CC(=O)O2)C1: 24.6 ± 0.5, -14.7 ± 0.5
C=P.COC(=O)C1=CC(=O)OC1=O → COC1=C2C(=O)OC(=O)C2CPO1: 13.0 ± 0.9, -34.4 ± 0.9
C=P.O=C1C=C(C(F)(F)F)C(=O)O1 → O=C1OC2=CC1(C(F)(F)F)PCO2: 38.8 ± 0.9, 29.8 ± 0.9
C=P.O=C1C=C(O)C(=O)O1 → O=C1OC2=C(O)C1PCO2: 45.9 ± 0.7, 37.8 ± 0.7
C=COC.O=C1C=C(C(F)(F)F)C(=O)O1 → CO[C@@H]1COC2=C(C(F)(F)F)[C@@H]1C(=O)O2: 62.9 ± 1.1, 48.6 ± 1.1